[R]CF with methanol: computed barriers against R (electronic energies, gas phase; reactants and products apart; closed-shell steps only; lowest routes found; from a machine-learned potential, ±0.018 eV)

R = ethyl: CCCF.CO → CCCOC.F

| R | barrier relative to R = H (eV) | reaction energy (eV) |
|---|---|---|
| hydroxymethyl | -0.38 | -0.20 |
| acetamido | -1.02 | -0.19 |
| cyanomethyl | -0.06 | -0.23 |
| chloro | 0.02 | -0.34 |
| ethyl | -0.10 | -0.15 |
| H | 0.00 | -0.18 |
| fluoro | 0.06 | -0.24 |
(R = H: 2.75 eV)